Isomers, calculated energies in kJ/mol (gas phase, electronic energies; best shapes found; ±2 kJ/mol)

C=C(F)C(=N)S[NH2+][O-] < C=C(F)/C(S)=N/ON < C=C(F)C(=S)NON < C=C(F)/C(S)=N\ON < C=C(F)/C([S-])=N/O[NH3+]
0, 11, 15, 34, 151

Cn1cnc(C#N)n1 < Cn1ncnc1C#N < CC1N=NC(C#N)=N1 < C/N=C/N=C=NC#N < [C-]#[N+]/C(C#N)=N\NC < [CH]/N=C(C#N)\N=N/C
0, 2, 108, 136, 220, 380

C=C(C=C=O)N=C=O < CC(=C=C=O)N=C=O < CC(=O)N=C=C=C=O < C=C(C#CO)N=C=O < O=C=C1C/C1=N\C=O
0, 45, 52, 133, 184

C=C=C(C=O)N=C=O < C#CC1=NC(=O)OC1 < C#C/C(=C/O)N=C=O < C#CC(C=O)N=C=O
0, 4, 34, 44

CC(N)N(C)N(S)SCN < CC(N)N(C)/N=[SH]/SCN < CC(N)[NH+](C)N([S-])SCN < CC(N)N(C)N([S-])[SH+]CN
0, 58, 59, 141

C/N=C(C)\C=C\N < C=NC(=C)CCN < C/N=C1/CC1CN
0, 48, 123